Calculated reactions (electronic energies, gas phase; relative to separate molecules; ±0.02 eV)

# C=CC=C.COC(=O)/C=C/O

| product | barrier (eV) | kind |
|---|---|---|
| C=C[C@H](C)[C@H](C=O)C(=O)OC | 1.16 | addition |
| C=CCCC(C=O)C(=O)OC | 1.34 | addition |

---

# C=CC=C.O/C=C\S

| product | barrier (eV) | kind |
|---|---|---|
| C=CCCC(O)C=S | 1.08 | addition |
| O[C@H]1CC=CC[C@H]1S | 1.21 | [4+2] cycloaddition |
| C=C[C@H](C)[C@H](S)C=O | 1.24 | addition |

---

# C=CC=C.O/C=C/O

| product | barrier (eV) | kind |
|---|---|---|
| O[C@H]1CC=CC[C@@H]1O | 0.94 | [4+2] cycloaddition |
| C=C[C@H](C)[C@@H](O)C=O | 1.10 | addition |
| C=C[C@H](C)[C@H](O)C=O | 1.12 | addition |